Easiest reactions found, calculated (electronic energies, gas phase; reactants and products apart; closed-shell steps only)

reaction, reaction energy, barrier (kcal/mol)
C/C(=C\CO)C(N)=O -> C/C(=C\CO)C(=N)O | +11 ± 1 | 45 ± 1
C/C(=C\CO)C(N)=O -> C=CC(=C)C(N)=O.O | +11 ± 1 | 65 ± 1
C/C(=C\CO)C(N)=O -> CC1(CCO)NC1=O | +31 ± 1 | 72 ± 1
C/C(=C\CO)C(N)=O -> C=C=C(C)C(N)=O.O | +19 ± 1 | 75 ± 1
C/C(=C\CO)C(N)=O -> C/C=C\CO.N=C=O | +18 ± 1 | 78 ± 1
C=CC=C.O=[O+][O-] -> C=CC1COOO1 | -52 ± 1 | 4 ± 1
C=C(C)S(C)(=O)=O -> C=C(C)S(=C)(=O)O | +47 ± 1 | 62 ± 1
C=C(C)S(C)(=O)=O -> CC1(C)CS1(=O)=O | +15 ± 1 | 82 ± 2
C=C(C)S(C)(=O)=O -> CS(=O)(O)=C1CC1 | +63 ± 1 | 100 ± 1
C=C(C)S(C)(=O)=O -> C=C=S(C)(=O)OC | +71 ± 1 | 112 ± 1